Lowest calculated barriers found (gas phase, no zero-point energy; products apart; from a machine-learned potential)

**S=C(Br)C1CC=CC1=S**

| product | barrier (kcal/mol) | reaction energy (kcal/mol) |
|---|---|---|
| S=C=CC1CC=C(Br)S1 | 33.7 ± 0.7 | 13.9 ± 0.6 |
| Br.S=C=C1CC=CC1=S | 40.3 ± 0.6 | 15.9 ± 0.6 |
| Br[C@]12SC3=C[C@H](C[C@H]31)S2 | 42.1 ± 2.1 | 28.6 ± 0.7 |
| S=C1C=CC/C1=C(/S)Br | 49.5 ± 0.6 | -4.7 ± 0.6 |
| Br[C@]12SSC3=C[C@H]1C[C@@H]32 | 51.0 ± 0.6 | 40.8 ± 0.6 |
| C=CC1SC(Br)=CC1=S | 51.8 ± 0.7 | 2.5 ± 0.6 |
| S=C(Br)C1=C(S)C=CC1 | 56.6 ± 0.6 | -6.2 ± 0.6 |
| SC1(Br)SC2=C1CC=C2 | 60.8 ± 0.6 | 23.8 ± 0.6 |